Computed barriers for different R in [R]CN(C)[N+](=O)[O-] (gas phase, electronic energies; products apart; lowest routes found; from a machine-learned potential)

R = tert-butyl: CN(CC(C)(C)C)[N+](=O)[O-] → C/N=C/C(C)(C)C.O=NO

barrier, reaction energy (kJ/mol)
trifluoromethyl: 214 ± 3, 18 ± 3
cyclopropyl: 219 ± 3, 2 ± 3
H: 217 ± 2, 21 ± 2
4-(trifluoromethyl)phenyl: 208 ± 5, -8 ± 5
isopropyl: 213 ± 3, 7 ± 3
cyanomethyl: 220 ± 3, 10 ± 3
methoxycarbonyl: 217 ± 3, 22 ± 3
ethyl: 216 ± 2, 8 ± 2
cyano: 209 ± 2, 7 ± 2
methylsulfonyl: 216 ± 3, 21 ± 3
oxiranyl: 214 ± 3, 5 ± 3
tert-butyl: 211 ± 3, 6 ± 3
4-fluorophenyl: 206 ± 4, -11 ± 4
4-aminophenyl: 212 ± 4, -7 ± 4
aminomethyl: 215 ± 2, 7 ± 2
carbamoyl: 200 ± 3, 1 ± 3
methyl: 217 ± 2, 6 ± 2
dimethylamino: 217 ± 3, -31 ± 3